Calculated barriers (gas phase, no zero-point energy; relative to separate molecules; closed-shell steps only)

**CC(C)=C1P(Cl)C1(C)Cl**
  CC(C)=C=C(C)P(Cl)Cl   barrier 41.2 ± 0.7 kcal/mol
  C=C(C)C1=P(Cl)=C1C.Cl   barrier 42.7 ± 0.6 kcal/mol
  C=C(C)/C(=P\Cl)C(C)Cl   barrier 54.8 ± 2.1 kcal/mol
  C=C(C)C1=PC1(C)Cl.Cl   barrier 59.3 ± 0.6 kcal/mol


**C[SiH2][C@H](C)C[C@](C)(F)C#N**
  C[C@@H]1C[C@](C)(F)C=N[Si@H]1C   barrier 59.8 ± 0.8 kcal/mol
  C[C@@H](C#N)C[C@@H](C)[Si@H](C)F   barrier 72.2 ± 0.7 kcal/mol


**CC(=C=N)SS.CN1C=CSC1**
  CN1CSC[C@H]1[C@@](C)(C#N)SS   barrier 11.8 ± 0.8 kcal/mol
  CN1CS[C@H]([C@@](C)(C#N)SS)C1   barrier 24.8 ± 0.8 kcal/mol


**CC/C(C=O)=N/N**
  CC/C(=C/O)N=N   barrier 11.4 ± 0.5 kcal/mol
  CCC#N.N.[C-]#[O+]   barrier 62.8 ± 0.5 kcal/mol


**CSC1CC1=N.O=C1C=C=NN1**
  CSC1C/C1=[NH+]\c1cc([O-])[nH]n1   barrier -0.8 ± 2.2 kcal/mol


**C=NF.CNC(Cl)OC**
  COC(Cl)N(C)CNF   barrier 44.3 ± 0.6 kcal/mol
  C=NN(C)C(Cl)OC.F   barrier 47.7 ± 0.7 kcal/mol


**C=C=C(C)C#COSC=S**
  C=C=C(C)C=C=O.S=C=S   barrier 15.1 ± 0.8 kcal/mol
  C#CC(C)=C=COSC=S   barrier 58.9 ± 0.7 kcal/mol


**C=C(Cl)C(=O)S.NNC1(O)CN1**
  C[C@](Cl)(C(=O)S)N1C[C@]1(O)NN   barrier 53.2 ± 2.2 kcal/mol
  C[C@](Cl)(O[C@]1(NN)CN1)C(=O)S   barrier 57.2 ± 0.8 kcal/mol